[1,5] shift of a group, calculated (electronic energies, gas phase; closed-shell steps only; machine-learned potential, ±0.6 kcal/mol)

barrier, reaction energy in kcal/mol
- CNCC1=C(C=O)OC1 → C[NH+]1CC(=C([O-])C=O)C1: 37, +16
- NN(C#CC=S)CCO → NN=C=C=CSCCO: 74, -5
- CO/C=C\C(=O)CF → CO/C(=C\C=O)CF: 57, +2
- CC1=C(C=O)C(S)OC=N1 → CC1=NC(S)OC=C1C=O: 38, +2
- C=C=C(N)C#CCS → C=C=C=C(N)C(=C)S: 59, -13
- NCC#CN=C=O → C=C=C=NC(N)=O: 61, -2
- C=C/C(C#CC)=C\NC → CC#C/C(C=N)=C/CC: 65, -5
- C=N/C(C)=C(/Br)CC → C=C(Br)/C(C)=N\CC: 67, 0
- C=C/C(C=S)=C/NC → C=C/C(C=N)=C/SC: 69, +6